Addition, calculated (electronic energies, gas phase; relative to separate molecules; closed-shell steps only)

(barrier, reaction energy; kJ/mol)
NN1C=CC1Br.OBCO>>NN1C[C@@H](B(O)CO)[C@@H]1Br  52 ± 3  -172 ± 3
C/C(N)=C(/C)N.C/N=C1\CCN1>>CC(=N)[C@@](C)(N)N(C)[C@@H]1CCN1  185 ± 4  -32 ± 4
C1=CCC=C1.CCC(C)=O>>CCC(C)(O)C1C=CC=C1  135 ± 2  -37 ± 2
Br.O=CCOc1ccccc1>>O=CCOC1(Br)C=CC=CC1  182 ± 3  54 ± 4
CC(=O)Cl.O=[O+][O-]>>O=C(Cl)COOO  128 ± 9  -164 ± 4
C=CC(C)=O.CP(C)C>>C/C(O)=C/CCP(C)C  208 ± 3  -54 ± 3
O=CCCl.O=CO>>O=C(CCl)OCO  230 ± 2  -56 ± 2
CC(=O)C(F)F.CP(C)C>>CP(C)CC(C)(O)C(F)F  309 ± 3  -62 ± 3
Br.CC(=O)c1ccccc1>>CC(=O)C1=CC=CCC1Br  175 ± 3  45 ± 3
COCC(C)=O.c1c[nH]cn1>>COC[C@@](C)(O)[C@@H]1C=NC=N1  164 ± 3  10 ± 3